Calculated reactions, lowest barriers found (gas phase, electronic energies; relative to separate molecules; products apart, ions in contact; closed-shell steps only)

Reactant: COCC(N)=S
Product: COCC(=N)S
Barrier: 40.5 ± 0.4 kcal/mol
Reaction energy: 12.3 ± 0.4 kcal/mol

Reactant: COCC(N)=S
Product: CO/C=C(\N)S
Barrier: 59.4 ± 0.4 kcal/mol
Reaction energy: 16.2 ± 0.4 kcal/mol

Reactant: COCC(N)=S
Product: C=C(N)S.C=O
Barrier: 60.0 ± 0.4 kcal/mol
Reaction energy: 27.1 ± 0.4 kcal/mol

Reactant: COCC(N)=S
Product: C=C(N)SOC
Barrier: 78.7 ± 0.4 kcal/mol
Reaction energy: 24.8 ± 0.4 kcal/mol

Reactant: COCC(N)=S
Product: NC1(S)COC1
Barrier: 84.6 ± 0.4 kcal/mol
Reaction energy: 22.8 ± 0.4 kcal/mol


Reactant: C=C[C@]1(Cl)C[C@H]1C
Product: CC1CCC=C1Cl
Barrier: 52.9 ± 2.1 kcal/mol
Reaction energy: -25.0 ± 0.5 kcal/mol

Reactant: C=C[C@]1(Cl)C[C@H]1C
Product: C=CC(=C)C(C)Cl
Barrier: 54.5 ± 0.5 kcal/mol
Reaction energy: -9.3 ± 0.5 kcal/mol

Reactant: C=C[C@]1(Cl)C[C@H]1C
Product: C/C=C/C(Cl)=C\C
Barrier: 59.9 ± 2.1 kcal/mol
Reaction energy: -11.8 ± 0.5 kcal/mol

Reactant: C=C[C@]1(Cl)C[C@H]1C
Product: C=C(C)/C(Cl)=C\C
Barrier: 60.9 ± 2.1 kcal/mol
Reaction energy: -9.6 ± 0.5 kcal/mol

Reactant: C=C[C@]1(Cl)C[C@H]1C
Product: C=C=C(Cl)C(C)C
Barrier: 62.9 ± 2.1 kcal/mol
Reaction energy: 4.7 ± 0.5 kcal/mol

Reactant: C=C[C@]1(Cl)C[C@H]1C
Product: C=CC1=CC1C.Cl
Barrier: 66.9 ± 0.6 kcal/mol
Reaction energy: 38.5 ± 0.5 kcal/mol


Reactant: CC(N)(N)CCN
Product: CC(=N)CCN.N
Barrier: 56.4 ± 0.5 kcal/mol
Reaction energy: 12.0 ± 0.5 kcal/mol

Reactant: CC(N)(N)CCN
Product: C=C(N)CCN.N
Barrier: 70.5 ± 0.5 kcal/mol
Reaction energy: 13.6 ± 0.5 kcal/mol

Reactant: CC(N)(N)CCN
Product: C=CC(C)(N)N.N
Barrier: 71.2 ± 0.5 kcal/mol
Reaction energy: 15.5 ± 0.5 kcal/mol

Reactant: CC(N)(N)CCN
Product: C/C(N)=C/CN.N
Barrier: 75.9 ± 0.5 kcal/mol
Reaction energy: 12.1 ± 0.5 kcal/mol

Reactant: CC(N)(N)CCN
Product: C.N=C(N)CCN
Barrier: 87.3 ± 0.5 kcal/mol
Reaction energy: 4.8 ± 0.5 kcal/mol


Reactant: C/N=N/C(CCl)=C(/C)O
Product: CN1N=C(CCl)C1(C)O
Barrier: 46.6 ± 0.6 kcal/mol
Reaction energy: 13.6 ± 0.6 kcal/mol

Reactant: C/N=N/C(CCl)=C(/C)O
Product: C=C(/N=N/C)C(C)=O.Cl
Barrier: 47.6 ± 0.6 kcal/mol
Reaction energy: 17.1 ± 0.6 kcal/mol

Reactant: C/N=N/C(CCl)=C(/C)O
Product: C=C(O)C(=C)/N=N/C.Cl
Barrier: 48.5 ± 0.6 kcal/mol
Reaction energy: 27.1 ± 0.6 kcal/mol


Reactant: CCC(C)=C=C(F)C(C)(C)P
Product: C=C.CC#CC(F)C(C)(C)P
Barrier: 58.9 ± 0.8 kcal/mol
Reaction energy: 28.0 ± 0.8 kcal/mol

Reactant: CCC(C)=C=C(F)C(C)(C)P
Product: CC(C)=P.CCC(C)C#CF
Barrier: 60.4 ± 0.8 kcal/mol
Reaction energy: 41.2 ± 0.8 kcal/mol

Reactant: CCC(C)=C=C(F)C(C)(C)P
Product: CCC(C)=C=C=C(C)C.FP
Barrier: 62.4 ± 0.8 kcal/mol
Reaction energy: 10.8 ± 0.8 kcal/mol

Reactant: CCC(C)=C=C(F)C(C)(C)P
Product: C/C=C(/C)C#CC(C)(C)P.F
Barrier: 65.0 ± 0.9 kcal/mol
Reaction energy: 8.1 ± 0.8 kcal/mol

Reactant: CCC(C)=C=C(F)C(C)(C)P
Product: C=C(C)P.CCC(C)C#CF
Barrier: 72.2 ± 0.8 kcal/mol
Reaction energy: 43.9 ± 0.8 kcal/mol

Reactant: CCC(C)=C=C(F)C(C)(C)P
Product: CCC(C)=C=C(F)[PH2]=C(C)C
Barrier: 101.6 ± 2.2 kcal/mol
Reaction energy: 46.0 ± 0.8 kcal/mol

Reactant: CCC(C)=C=C(F)C(C)(C)P
Product: CC[C@]1(C)C=C(F)[C@@](C)(P)C1
Barrier: 104.3 ± 0.8 kcal/mol
Reaction energy: -26.7 ± 0.8 kcal/mol


Reactant: FCC1CC=CO1
Product: O=C[C@H]1C[C@H]1CF
Barrier: 61.1 ± 2.1 kcal/mol
Reaction energy: 5.6 ± 0.5 kcal/mol

Reactant: FCC1CC=CO1
Product: O/C=C\C/C=C/F
Barrier: 63.2 ± 0.5 kcal/mol
Reaction energy: 10.7 ± 0.5 kcal/mol

Reactant: FCC1CC=CO1
Product: O=C/C=C\CCF
Barrier: 67.8 ± 0.5 kcal/mol
Reaction energy: 1.3 ± 0.5 kcal/mol

Reactant: FCC1CC=CO1
Product: C=C1CC=CO1.F
Barrier: 68.1 ± 0.5 kcal/mol
Reaction energy: 8.6 ± 0.5 kcal/mol

Reactant: FCC1CC=CO1
Product: O=CCC/C=C/F
Barrier: 73.0 ± 0.5 kcal/mol
Reaction energy: 2.4 ± 0.5 kcal/mol

Reactant: FCC1CC=CO1
Product: F[C@H]1[C@H]2CC[C@@H]1O2
Barrier: 77.9 ± 2.1 kcal/mol
Reaction energy: 9.4 ± 0.5 kcal/mol


Reactant: CCN(C)CC(O)CO
Product: C=C.CNCC(O)CO
Barrier: 70.7 ± 0.7 kcal/mol
Reaction energy: 22.3 ± 0.6 kcal/mol

Reactant: CCN(C)CC(O)CO
Product: C=C(O)CO.CCNC
Barrier: 70.8 ± 0.6 kcal/mol
Reaction energy: 19.2 ± 0.6 kcal/mol

Reactant: CCN(C)CC(O)CO
Product: CC[NH+](C)C[C-](O)CO
Barrier: 72.4 ± 0.6 kcal/mol
Reaction energy: 69.4 ± 0.6 kcal/mol

Reactant: CCN(C)CC(O)CO
Product: C=C(O)CN(C)CC.O
Barrier: 77.6 ± 0.7 kcal/mol
Reaction energy: 8.3 ± 0.6 kcal/mol

Reactant: CCN(C)CC(O)CO
Product: CCN(C)/C=C/CO.O
Barrier: 81.7 ± 0.6 kcal/mol
Reaction energy: 12.0 ± 0.6 kcal/mol

Reactant: CCN(C)CC(O)CO
Product: CCN(C)C.O=CCO
Barrier: 91.8 ± 0.7 kcal/mol
Reaction energy: 18.6 ± 0.6 kcal/mol

Reactant: CCN(C)CC(O)CO
Product: CCN(C)CC=O.CO
Barrier: 99.3 ± 0.6 kcal/mol
Reaction energy: 22.2 ± 0.6 kcal/mol

Reactant: CCN(C)CC(O)CO
Product: C=O.CCN(C)CCO
Barrier: 104.8 ± 0.6 kcal/mol
Reaction energy: 28.1 ± 0.6 kcal/mol


Reactant: CC(=O)CCCC(C)(O)CS
Product: C=C(CS)CCCC(C)=O.O
Barrier: 71.8 ± 0.8 kcal/mol
Reaction energy: 17.8 ± 0.8 kcal/mol

Reactant: CC(=O)CCCC(C)(O)CS
Product: C=S.CC(=O)CCCC(C)O
Barrier: 81.4 ± 0.8 kcal/mol
Reaction energy: 32.5 ± 0.8 kcal/mol

Reactant: CC(=O)CCCC(C)(O)CS
Product: CC(=O)CCCC(C)=O.CS
Barrier: 88.7 ± 0.8 kcal/mol
Reaction energy: 12.2 ± 0.8 kcal/mol

Reactant: CC(=O)CCCC(C)(O)CS
Product: C.CC(=O)CCCC(=O)CS
Barrier: 89.1 ± 0.8 kcal/mol
Reaction energy: 10.8 ± 0.8 kcal/mol


Reactant: ClC(Cl)=C1CS1.OC/C=C/CF
Product: O/C=C\[C@H](CF)[C@]1(C(Cl)Cl)CS1
Barrier: 35.2 ± 0.8 kcal/mol
Reaction energy: -38.7 ± 0.8 kcal/mol

Reactant: ClC(Cl)=C1CS1.OC/C=C/CF
Product: O/C=C\[C@H](CF)[C@@]1(C(Cl)Cl)CS1
Barrier: 36.1 ± 0.9 kcal/mol
Reaction energy: -40.1 ± 0.8 kcal/mol


Reactant: C#CC1NN1.NO[C@@H]1[C@H]2C[C@H]21
Product: [CH-]=C([NH2+]O[C@@H]1[C@H]2C[C@H]21)C1NN1
Barrier: 35.6 ± 0.8 kcal/mol
Reaction energy: 31.5 ± 0.8 kcal/mol


Reactant: CN/C(F)=C(/C)OC
Product: CN=C=C(C)OC.F
Barrier: 53.7 ± 0.6 kcal/mol
Reaction energy: 20.3 ± 0.6 kcal/mol

Reactant: CN/C(F)=C(/C)OC
Product: C/N=C(\F)C(C)(C)O
Barrier: 68.7 ± 0.6 kcal/mol
Reaction energy: -27.3 ± 0.6 kcal/mol

Reactant: CN/C(F)=C(/C)OC
Product: C=C=C(F)NC.CO
Barrier: 81.7 ± 0.6 kcal/mol
Reaction energy: 33.9 ± 0.6 kcal/mol


Reactant: NSN/C=C1/CCCSS1
Product: N=CC1=[S+]SCCC1.N[S-]
Barrier: 44.3 ± 2.1 kcal/mol
Reaction energy: 40.1 ± 2.1 kcal/mol

Reactant: NSN/C=C1/CCCSS1
Product: N=CC1CCCSS1.N=S
Barrier: 50.0 ± 0.7 kcal/mol
Reaction energy: 38.4 ± 2.1 kcal/mol

Reactant: NSN/C=C1/CCCSS1
Product: NSNCC(=S)CCC=S
Barrier: 54.4 ± 0.7 kcal/mol
Reaction energy: 26.6 ± 0.7 kcal/mol

Reactant: NSN/C=C1/CCCSS1
Product: N.S=N/C=C1/CCCSS1
Barrier: 55.4 ± 0.7 kcal/mol
Reaction energy: 26.9 ± 2.1 kcal/mol

Reactant: NSN/C=C1/CCCSS1
Product: NS/N=C\C(=S)CCCS
Barrier: 69.2 ± 0.7 kcal/mol
Reaction energy: 18.0 ± 0.7 kcal/mol